Computed activation energies (gas phase, no zero-point energy; relative to separate molecules; from a machine-learned potential, ±0.6 kcal/mol)

From C#CC(S)Cl.Cl/C=N/Cl
  SC=C=CN(Cl)C(Cl)Cl   Ea = 33.9 kcal/mol
  SC(Cl)=C=CN(Cl)CCl   Ea = 36.9 kcal/mol  (addition)